Calculated relative energies of isomers, kJ/mol (gas phase, electronic energies; best shapes found; machine-learned potential)

isomer,energy
C#CC(C)O[PH2]=N,0
C[C@@H]1ONP2C[C@H]12,11 ± 2
C#CC(C)ONP,187 ± 2

isomer,energy
CC[C@@H]1OC[C@@H](C=O)CS1,0
CC[C@@H]1OC[C@H](C=O)CS1,7 ± 3
CC[C@H]1OC[C@H](C=S)CO1,47 ± 3
C=CCOC(CC)SC=O,58 ± 3
CC[C@@H]1OC[C@@H]2CO[C@@H]2S1,83 ± 3

isomer,energy
C=NC(CC)OCC(N)=O,0
CC[C@@H]1N=C[C@@](N)(O)CO1,10 ± 3
CC[C@@H]1N[C@H]2O[C@@]2(N)CO1,74 ± 3
C/C=C/OCC(N)(O)C=N,89 ± 3

isomer,energy
C=C1CC/C(=N/C=O)N1,0
C=C1CCC(=N)N1C=O,11 ± 3
C=C1CCC(=N)N=CO1,105 ± 3
C=C(CCC#N)OC=N,106 ± 3
C#CCCC(=N)NC=O,136 ± 3
C=C(CC)O/C=N\C#N,141 ± 3
C#CCCC(=N)/N=C\O,161 ± 3
C=C1CC2NC2=NCO1,280 ± 3

isomer,energy
O/C=C\C=C=C=S,0
O=C/C=C\C#CS,14 ± 2
O/C=C/C=C=C=S,25 ± 2
OC1C=CC1=C=S,51 ± 2
OC(=S)C1=CC=C1,100 ± 2
OC1=CC=C1C=S,131 ± 9

isomer,energy
CC(O)C(=O)N(C)CC(N)=O,0
C/N=C(/OCC(N)=O)C(C)O,87 ± 3
C/N=C(/O/C=C(\N)O)C(C)O,198 ± 3

isomer,energy
C=CC(C)(Br)CN,0
CC1(C)CNC1Br,18 ± 2
C[C@@H]1NC[C@@]1(C)Br,24 ± 2

isomer,energy
C=N[C]CN=C=O,0
C1=NC2=C(NC2)O1,60 ± 2
C1N=C2CN=C2O1,62 ± 2
[C-]#[N+]COC1=NC1,121 ± 2
C=NC1=C=NCO1,174 ± 2
C1=[NH+]C2=C([N-]C2)O1,201 ± 2

isomer,energy
CCC(C(C)=O)C(C)C,0
C=C(O)C(CC)C(C)C,50 ± 2
CC(C)[C@@H]1CC[C@]1(C)O,65 ± 2

isomer,energy
C=NCNC(=O)Cl,0
O=CNC/N=C/Cl,14 ± 2
ClC1=NCNCO1,33 ± 2
C=[NH+]C/N=C(\[O-])Cl,132 ± 2